Partners for COc1ccc(CC(=O)F)cc1: lowest computed barriers found (gas phase, electronic energies; reactants and products apart; ±1 kcal/mol)

| partner | products | barrier (kcal/mol) | reaction energy (kcal/mol) |
|---|---|---|---|
| hydroxyborane | COc1ccc(CC(F)OBO)cc1 | 19.4 | -43.4 |
| methanol | COC(=O)Cc1ccc(OC)cc1.F | 28.8 | -10.4 |
| hydrazine | COc1ccc(CC(O)(F)NN)cc1 | 29.9 | -12.5 |
| water | COc1ccc(CC(=O)O)cc1.F | 33.1 | -5.9 |
| silane | COc1ccc(CC=O)cc1.F[SiH3] | 38.6 | -30.3 |
| formic acid | COc1ccc(CC(O)(F)OC=O)cc1 | 44.3 | -2.1 |